Lowest calculated barriers found (gas phase, no zero-point energy; reactants and products apart; closed-shell steps only)

reaction, reaction energy, barrier (kJ/mol)
CCB(C)SC.NC#CSCS>>CCB(C)SCC([C]N)SCS  -33 ± 4  229 ± 9
CCB(C)SC.NC#CSCS>>CCB(C)SC(C)([C]N)SCS  -18 ± 4  309 ± 4
C=CCO.[CH2-][S+](C)C>>[CH2-]C(CO)C[S+](C)C  67 ± 2  110 ± 2
C=CCO.[CH2-][S+](C)C>>C[S+](C)CC[CH-]CO  67 ± 2  115 ± 2
C=C=C=CC=C.OC12C[BH-]3C1[S+]32>>C=C=C(/C=C\C)[B-]12CC3(O)C1[S+]23  -179 ± 4  102 ± 4
C=C=C=CC=C.OC12C[BH-]3C1[S+]32>>C=CCC#CC[B-]12CC3(O)C1[S+]23  -151 ± 4  144 ± 4
C=C=C=CC=C.OC12C[BH-]3C1[S+]32>>C=CC(C#CC)[B-]12CC3(O)C1[S+]23  -161 ± 4  220 ± 4
BC(C)(C)C(C)(Cl)C=C>>BCl.C=CC(C)=C(C)C  -40 ± 3  27 ± 3
BC(C)(C)C(C)(Cl)C=C>>CC1(C)BCCC1(C)Cl  -126 ± 3  54 ± 3
BC(C)(C)C(C)(Cl)C=C>>C[C@@H]1BC(C)(C)[C@@]1(C)Cl  -38 ± 3  58 ± 3
BC(C)(C)C(C)(Cl)C=C>>BC(=C)C.C/C=C(/C)Cl  62 ± 3  200 ± 3
BC(C)(C)C(C)(Cl)C=C>>B=C(C)C.C/C=C(\C)Cl  149 ± 3  292 ± 9
N[C@@]1(F)N[C@H]1CF>>F.NC1=NC1CF  67 ± 2  180 ± 2
N[C@@]1(F)N[C@H]1CF>>N/C(F)=[NH+]\[CH-]CF  111 ± 2  200 ± 2
N[C@@]1(F)N[C@H]1CF>>F.N=C1NC1CF  95 ± 2  205 ± 2
N[C@@]1(F)N[C@H]1CF>>N=C(F)C(N)CF  -75 ± 2  207 ± 2
N[C@@]1(F)N[C@H]1CF>>N=C(N)C(F)CF  -83 ± 2  244 ± 2
N[C@@]1(F)N[C@H]1CF>>N[C@@]1(F)NC[C@H]1F  -35 ± 2  305 ± 2
N[C@@]1(F)N[C@H]1CF>>C=C1NC1(N)F.F  98 ± 2  325 ± 2
CCC1(F)CNCN1>>CCC1=NCNC1.F  40 ± 2  150 ± 2
CCC1(F)CNCN1>>C/C=C1\CNCN1.F  78 ± 2  161 ± 2
CCC1(F)CNCN1>>CCC1=CNCN1.F  82 ± 2  163 ± 2
CCC1(F)CNCN1>>C=NC(F)(CC)CN  40 ± 2  251 ± 2
CCC1(F)CNCN1>>C=NCC(N)(F)CC  30 ± 2  276 ± 2
CCC1(F)CNCN1>>CCC1(F)CN=CN1.[H][H]  78 ± 2  348 ± 2
CCC1(F)CNCN1>>CC/C(F)=N/CNC  45 ± 2  418 ± 2
CCC1(F)CNCN1>>C=NCNC(F)CC  68 ± 2  461 ± 2
CCCC(=N)Br.O=CC12CN1N2>>CCC/C(Br)=N/[C@@H](O)[C@]12CN1N2  -49 ± 4  147 ± 4
C=C[C@@](C)(O)N[C@@H](C)S>>C=C[C@@](C)(O)[NH2+][C@@H](C)[S-]  79 ± 3  159 ± 3
C=C[C@@](C)(O)N[C@@H](C)S>>C=CC(C)(O)/N=C\C.S  83 ± 3  191 ± 3
C=C[C@@](C)(O)N[C@@H](C)S>>C[C@@H]1N[C@](C)(O)[C@H](C)S1  -91 ± 3  225 ± 3
C=C[C@@](C)(O)N[C@@H](C)S>>C/C=C(/C)O.CC(=N)S  31 ± 3  227 ± 3
C=C[C@@](C)(O)N[C@@H](C)S>>C=CC(C)(N)O.C=CS  85 ± 3  314 ± 3
CC(N)(P)C=O.OC1=C(Cl)CC1>>C[C@@](N)(P)[C@@H](O)[C@]1(Cl)CCC1=O  -98 ± 4  96 ± 4
CC(N)(P)C=O.OC1=C(Cl)CC1>>C[C@@](N)(P)[C@H](O)OC1=C(Cl)CC1  -53 ± 4  147 ± 4
CC(N)(P)C=O.OC1=C(Cl)CC1>>C[C@@](N)(C=O)P[C@]1(O)CC[C@H]1Cl  -108 ± 4  201 ± 4
CC(N)(P)C=O.OC1=C(Cl)CC1>>C[C@@](N)(C=O)P[C@@]1(Cl)CC[C@@H]1O  -107 ± 4  294 ± 4
NCCOCCN>>C=COCCN.N  47 ± 2  307 ± 2
NCCOCCN>>C=CN.NCCO  43 ± 2  321 ± 2
NCCOCCN>>C=N.COCCN  102 ± 2  352 ± 9
NCCOCCN>>N/C=C\OCCN.[H][H]  129 ± 2  426 ± 2
NCCOCCN>>CC(N)OCCN  -34 ± 2  474 ± 2
C=C1CCO[SiH]1C=O>>C=C1CC[O+]=[Si-]1.C=O  132 ± 2  206 ± 2
C=C1CCO[SiH]1C=O>>C=C1CCO/[Si]1=C/O  129 ± 2  249 ± 2
C=C1CCO[SiH]1C=O>>C1=C2COC[SiH]2OC1  33 ± 2  306 ± 2
C=C1CCO[SiH]1C=O>>C=CC(=C)[SiH](O)C=O  -9 ± 2  330 ± 2
C#C/C(F)=N\C12NCP1S2>>C#C/C(F)=N\C1=P(=S)CN1  3 ± 3  32 ± 3
C#C/C(F)=N\C12NCP1S2>>C#C/C(F)=N\C1=NCP1S  -12 ± 3  198 ± 3